Calculated reactions, lowest barriers found (gas phase, electronic energies; from a machine-learned potential)

# NCN1SC1(CN)CF
  NC/C(CF)=[N+](\[S-])CN   activation energy 24.1 ± 0.7 kcal/mol; ΔE = -3.9 ± 0.7 kcal/mol
  NC/N=C(\CF)SCN   activation energy 51.5 ± 2.1 kcal/mol; ΔE = -17.6 ± 0.7 kcal/mol